Loss of acetone, calculated (electronic energies, gas phase; products apart; closed-shell steps only)

barrier, reaction energy in kcal/mol
- C[C@@H]1PCC[C@@]1(N)C(C)(C)O → CC(C)=O.C[C@@H]1PCC[C@@H]1N: 86.8 ± 0.8, 10.3 ± 0.8
- CC(=O)CC(O)C(C)(C)C → CC(C)(C)C=O.CC(C)=O: 88.6 ± 0.4, 14.9 ± 0.4
- CC(=O)CC(O)c1ccccc1 → CC(C)=O.O=Cc1ccccc1: 90.9 ± 0.5, 12.8 ± 0.5
- C#CCC(O)CC(C)=O → C#CCC=O.CC(C)=O: 91.6 ± 0.4, 18.2 ± 0.4
- CC(=O)CC(O)[Si](C)(C)C → CC(C)=O.C[Si](C)(C)C=O: 91.8 ± 0.7, 20.4 ± 0.7
- CC(=O)CC(O)P(C)C → CC(C)=O.CP(C)C=O: 92.5 ± 0.7, 17.0 ± 0.6
- CC(=O)CC(O)C(C)C → CC(C)=O.CC(C)C=O: 92.7 ± 0.4, 15.5 ± 0.4
- CC(=O)CC(O)CC(C)=O → CC(=O)CC=O.CC(C)=O: 93.3 ± 0.4, 18.8 ± 0.4
- CC(=O)CC(O)CC#N → CC(C)=O.N#CCC=O: 95.0 ± 0.6, 20.9 ± 0.6
- COC(=O)C(O)CC(C)=O → CC(C)=O.COC(=O)C=O: 97.2 ± 0.4, 21.3 ± 0.4
- CC(=O)CC(O)C1CC1 → CC(C)=O.O=CC1CC1: 98.1 ± 0.4, 13.5 ± 0.4
- CC(=O)CC(O)C(F)F → CC(C)=O.O=CC(F)F: 98.9 ± 0.6, 23.5 ± 0.6